Calculated reactions, lowest barriers found (gas phase, electronic energies; reactants and products apart; from a machine-learned potential)

Reactions of CS.O=C(Cl)CC1CCC1

| product | barrier (kcal/mol) | reaction energy (kcal/mol) | kind |
|---|---|---|---|
| CSC(=O)CC1CCC1.Cl | 21.1 ± 0.7 | -7.0 ± 0.7 |  |
| CCl.O=C(S)CC1CCC1 | 72.9 ± 0.7 | 0.9 ± 0.7 |  |
| CSCl.O=CCC1CCC1 | 73.2 ± 2.1 | 15.1 ± 0.7 |  |
| OC(Cl)(CS)CC1CCC1 | 80.4 ± 0.7 | -8.5 ± 0.7 | addition |